Reactions found by calculation (electronic energies, gas phase; products apart; closed-shell steps only; machine-learned potential)

reactant: C=[C:2]1N=C([S-])C(CC)=[O+:1]1
product: C=[C:2]=NC(=S)C(CC)=[O:1]
bonds: broken O1-C2
barrier: 43 ± 9 kJ/mol
reaction energy: +20 ± 9 kJ/mol

reactant: C[CH2:1]C1=[O+]C(=[CH2:2])N=C1[S-]
product: C/[CH:1]=C1/OC([CH3:2])=NC1=S
bonds: broken C1-H3; formed C2-H3
barrier: 285 ± 9 kJ/mol
reaction energy: -110 ± 9 kJ/mol

reactant: [S-]C1=NC(=[CH2:3])[O+]=[C:2]1C[CH3:1]
product: S=C1N=C([CH3:3])O[C:2]12C[CH2:1]2
bonds: broken C1-H4; formed C1-C2, C3-H4
barrier: 289 ± 9 kJ/mol
reaction energy: -73 ± 9 kJ/mol

---

reactant: C/[C:1](=[N:2]\C)[S:3]([CH3:4])=[O:5]
product: C[C:1]([NH:2]C)=[O:5].[S:3]=[CH2:4]
bonds: broken C1-S3, S3-O5, C4-H6; formed C1-O5, N2-H6
barrier: 188 ± 2 kJ/mol
reaction energy: -60 ± 2 kJ/mol

reactant: C/N=C(\C)S([CH3:1])=[O:2]
product: C/N=C(\C)[S+]([CH2-:1])[OH:2]
bonds: broken C1-H3; formed O2-H3
barrier: 217 ± 2 kJ/mol
reaction energy: +111 ± 2 kJ/mol

reactant: C/C(=N\[CH3:1])S(C)=[O:2]
product: C/C(=N\[CH2-:1])[S+](C)[OH:2]
bonds: broken C1-H3; formed O2-H3
barrier: 279 ± 2 kJ/mol
reaction energy: +105 ± 2 kJ/mol

---

reactant: C/[N:2]=C(\C(F)F)[CH2:1][CH2:3][OH:4]
product: C[NH:2]C(C(F)F)=[CH2:1].[CH2:3]=[O:4]
bonds: broken C1-C3, O4-H5; formed N2-H5
barrier: 137 ± 3 kJ/mol
reaction energy: +72 ± 3 kJ/mol

reactant: OCC/C(=N/[CH3:1])[CH:2](F)[F:3]
product: OCC/C(N=[CH2:1])=[CH:2]\F.[FH:3]
bonds: broken C1-H4, C2-F3; formed F3-H4
barrier: 313 ± 3 kJ/mol
reaction energy: +67 ± 3 kJ/mol

reactant: C/N=[C:1](/CC[OH:2])[CH:3](F)F
product: C/N=[C:1]1/CC[O:2]1.F[CH2:3]F
bonds: broken C1-C3, O2-H4; formed C1-O2, C3-H4
barrier: 342 ± 3 kJ/mol
reaction energy: +76 ± 3 kJ/mol

---

reactant: [O-]/C(F)=C\[CH2:1]c1occ[cH:2]1
product: [O-]/C(F)=C\[CH:1]=C1\OC=C[CH2:2]1
bonds: broken C1-H3; formed C2-H3
barrier: 304 ± 9 kJ/mol
reaction energy: +34 ± 3 kJ/mol

---

reactant: Clc1ccc(/[C:1](CC[CH:3]=[CH2:4])=N/[CH3:2])cc1
product: Clc1ccc([C:1]2(N=[CH2:2])CC[CH2:3][CH2:4]2)cc1
bonds: broken C2-H5; formed C1-C4, C3-H5
barrier: 199 ± 4 kJ/mol
reaction energy: -50 ± 4 kJ/mol

---

reactant: C/N=C(\C)c1ccc([NH2:2])[cH:1]c1
product: C/N=C(\C)C1=C[CH2:1]C(=[NH:2])C=C1
bonds: broken N2-H3; formed C1-H3
barrier: 343 ± 3 kJ/mol
reaction energy: +110 ± 3 kJ/mol